Computed reactions, easiest found (gas phase, electronic energies; products apart; from a machine-learned potential)

product, barrier, reaction energy (kcal/mol)

From FC1N=CCO1
F.c1cocn1	54.7 ± 0.5	-0.6 ± 0.4  (loss of hydrogen fluoride)
O=CC/N=C\F	59.7 ± 0.4	8.3 ± 0.4
O=CC/N=C/F	65.2 ± 0.4	9.4 ± 0.4
F/C=N/C1CO1	68.0 ± 0.4	26.5 ± 0.4  ([1,3] shift of a group)
O/C=C\N=C/F	77.7 ± 0.4	7.6 ± 0.4
[C-]#[N+]C(F)OC	79.6 ± 0.4	25.1 ± 0.4
C=CNC(=O)F	80.8 ± 2.0	-17.9 ± 0.4
O=C/N=C\CF	89.0 ± 0.4	9.7 ± 0.4